[1,3] hydrogen shift, calculated (gas phase, electronic energies; closed-shell steps only; from a machine-learned potential, ±0.6 kcal/mol)

(barrier, reaction energy; kcal/mol)
- CC(=O)C(=O)COC(F)(F)F → C=C(O)C(=O)COC(F)(F)F: 72, 9
- C/C=C\S(C)=O → [CH2-][S+](O)/C=C\C: 49, 28
- CC(=O)CC(=O)CN → CC(=O)/C=C(/O)CN: 60, 2
- CP(C)(=O)/C=C/CCl → C=P(C)(O)/C=C/CCl: 59, 38
- O=C(CCO)CC(F)F → OC/C=C(\O)CC(F)F: 74, 9
- CC=C=N/C=C/O → CC=C=NCC=O: 62, -5